Calculated relative energies of isomers, eV (electronic energies, gas phase; best shapes found)

| isomer | energy |
|---|---|
| C=C(C)C(N)=O | 0.00 |
| C=C(C)C(=N)O | 0.44 ± 0.02 |
| CC(=C=O)CN | 1.10 ± 0.02 |
| CC1(C)NC1=O | 1.34 ± 0.02 |
| CC1=C(N)OC1 | 1.73 ± 0.02 |
| C=C1CC1(N)O | 2.19 ± 0.02 |

| isomer | energy |
|---|---|
| C=NC1(C)NC(=O)C(C)(C)O1 | 0.00 |
| CC1=NCOC(C(C)(C)O)=N1 | 0.31 ± 0.03 |
| C=N/C(C)=N\C(=O)C(C)(C)O | 0.69 ± 0.03 |
| C=C1N=C(C(C)(C)O)OCN1 | 0.71 ± 0.03 |

| isomer | energy |
|---|---|
| C#C/C(C)=C\[SiH3] | 0.00 |
| CC1=C=C[SiH2]C1 | 0.50 ± 0.02 |
| C=C=C(C)C=[SiH2] | 0.70 ± 0.02 |
| CC1(C=[SiH2])C=C1 | 1.76 ± 0.02 |

| isomer | energy |
|---|---|
| C/C=C\C(=O)O | 0.00 |
| C=CC=C(O)O | 1.01 ± 0.01 |
| CCC1OC1=O | 1.19 ± 0.01 |
| CC1C=C(O)O1 | 1.70 ± 0.01 |
| CC=C=C(O)O | 1.91 ± 0.01 |

| isomer | energy |
|---|---|
| C[C@@H]1SC[C@@]1(C)CP | 0.00 |
| CSC(C)/C(C)=C/P | 0.13 ± 0.02 |
| CS[C@@H](C)[C@H](C)C=P | 0.24 ± 0.02 |
| CS[C@@H](C)[C@@H](C)C=P | 0.25 ± 0.02 |

| isomer | energy |
|---|---|
| C=C(C)C1=[NH+]C=CC1CO | 0.00 |
| C=C(C)C1(CO)C=CC=[NH+]1 | 0.26 ± 0.03 |
| C=C1C[C@@H]2C=C[C@@]1(CO)[NH2+]2 | 0.31 ± 0.03 |
| C=C(C)C12CC=C[NH+]1C2O | 1.03 ± 0.03 |
| C=C(C)C1(C=[OH+])C=CCN1 | 1.87 ± 0.03 |
| C=C(C)C12C(O)C3CC1[NH+]32 | 2.07 ± 0.03 |